Calculated reaction energies (electronic energies, gas phase; products apart; ±0.9 kcal/mol)

reaction, reaction energy (kcal/mol)
CC(=O)Oc1cccnc1C=O >> CC(=O)O/C=C1/N=CC=CC1=O  20.8
CC(=O)Oc1cccnc1C=O >> CC=O.O=C=C1N=CC=CC1=O  43.6
CC(=O)Oc1cccnc1C=O >> CC(=O)OC1=C=NCC=C1.[C-]#[O+]  80.4